[R]CC=C=O with ammonia (addition): computed barriers against R (electronic energies, gas phase; relative to separate molecules; lowest routes found; machine-learned potential)

R = cyano: N.N#CCC=C=O → N#CCCC(N)=O

barrier, reaction energy (kcal/mol)
- cyano  34.5 ± 0.5  -41.3 ± 0.5
- ethynyl  36.7 ± 0.5  -39.9 ± 0.5
- formyl  37.8 ± 0.5  -39.7 ± 0.5
- H  37.8 ± 0.4  -38.3 ± 0.3
- 2-oxopropyl  39.1 ± 0.6  -38.1 ± 0.6
- 4-pyridyl  41.4 ± 0.8  -40.1 ± 0.8
- isopropenyl  42.3 ± 0.6  -37.9 ± 0.6